Loss of propene, calculated (gas phase, no zero-point energy; closed-shell steps only; machine-learned potential, ±0.5 kcal/mol)

(barrier; kcal/mol)
C=C(C)/C(O)=C/C(=O)CCO | C=CC.O=C=CC(=O)CCO | 105
C=C(Br)C(C)C(C)C | C/C=C(\C)Br.C=CC | 60
C=CC/C(O)=C/C(=O)CC(F)F | C=CC.O=C=CC(=O)CC(F)F | 51
CCCNC(C)CS | C=CC.CC(N)CS | 77
CCCC(=O)/C=C\O | C=CC.O=C=CCO | 78
COC(=O)C(C)CBr | C=CC.COC(=O)Br | 70
CC(C)C(=O)CS | C=CC.O=CCS | 83
C=CCOC(C)CCN | C=CC.CC(=O)CCN | 46
C=CCO[C@H](C=O)[C@H](C)CC | C=CC.CCC(C)C(=O)C=O | 43
C=C(CC)CCCC | C=C(C)CC.C=CC | 60